Addition, calculated (gas phase, no zero-point energy; relative to separate molecules; closed-shell steps only)

barrier in eV
C=CO.CC(=C=O)CC#N>>C/C(=C\C#N)C(=O)C(C)O  1.64 ± 0.03
CS.O=C=CCc1ccc(F)cc1>>CSC(=O)CCc1ccc(F)cc1  1.71 ± 0.04
CC(=O)O.CC(S)=C=O>>CC(=S)C(=O)OC(C)O  1.90 ± 0.03
CC(=C=O)c1ccco1.P>>CC(=C=O)C1=CC(P)CO1  1.91 ± 0.09
CC(=C=O)CCl.CS>>CSC(C)(C=O)CCl  2.08 ± 0.09
BO.CC(=C=O)c1cccs1>>BOC1(C(C)=C=O)CC=CS1  2.11 ± 0.03
C=CCC(C)=C=O.NO>>CC(=C=O)CCCON  2.28 ± 0.03
CC(Br)=C=O.CP(C)C>>CP(C)CC(C)(Br)C=O  2.49 ± 0.09
CS(=O)CC=C=O.c1ccoc1>>[CH2-][S+](CC=C=O)OC1C=COC1  2.89 ± 0.04
COC(C)CO.CSN=C=S>>CS/N=C(/S)COC(C)CO  3.40 ± 0.03